Computed reactions, easiest found (gas phase, electronic energies; products apart; closed-shell steps only)

reaction, barrier, reaction energy (kcal/mol)
N#C[C-]1[S+]2OC12Cl>>N#CC(=S)C(=O)Cl,22.6 ± 2.1,-26.6 ± 0.5
N#C[C-]1[S+]2OC12Cl>>N#CC1(Cl)[C]OS1,71.9 ± 0.5,+53.6 ± 0.5
C=NNCC(C)(O)C(C)=O>>C=NNC[C@]1(C)O[C@]1(C)O,56.5 ± 0.7,+21.4 ± 0.7
C=NNCC(C)(O)C(C)=O>>C=NN1C[C@](C)(O)[C@]1(C)O,63.5 ± 0.7,+10.2 ± 0.7
C=NNCC(C)(O)C(C)=O>>C/N=N/CC(C)(O)C(C)=O,67.2 ± 0.7,+1.2 ± 0.7
C=NNCC(C)(O)C(C)=O>>C.C=NNCC(=O)C(C)=O,94.8 ± 0.7,+16.1 ± 0.7